Computed reactions and their energies (gas phase, no zero-point energy; reactants and products apart; machine-learned potential)

OC1=C(F)[C@H]2C[C@]1(O)C2

| product | reaction energy (kcal/mol) |
|---|---|
| OC1=C(O)[C@@]2(F)C[C@H]2C1 | -21.5 ± 0.6 |
| O[C@@]12CC=C(F)[C@]1(O)C2 | -15.3 ± 0.6 |
| C=C/C(F)=C(/O)C(=C)O | -18.0 ± 0.6 |
| CC1CC(=O)C(O)=C1F | -49.8 ± 0.6 |
| O=C1CC(/C(F)=C/O)C1 | -20.3 ± 0.6 |

---

C=C(O)O/C(CC)=C(\C)OC

| product | reaction energy (kcal/mol) |
|---|---|
| C=C=O.CCC(=O)C(C)OC | +0.2 ± 0.4 |

---

C/C=C1/OC(C)(C)NCS1

| product | reaction energy (kcal/mol) |
|---|---|
| C=C(C)NCSC(=O)CC | -4.6 ± 0.7 |
| C=NC(C)(C)O/C(S)=C/C | +21.3 ± 0.7 |
| C=NC(C)(C)OC(=S)CC | +6.8 ± 0.7 |

---

CC1=CC(C)S1.CCn1o[nH]n(C)o1

| product | reaction energy (kcal/mol) |
|---|---|
| CCn1on(C)n([C@@]2(C)C[C@H](C)S2)o1 | -17.8 ± 1.0 |